Easiest reactions found, calculated (gas phase, no zero-point energy; reactants and products apart; closed-shell steps only)

**CC1CCN/C1=C(\F)Cl**

| product | reaction energy (kJ/mol) | barrier (kJ/mol) | kind |
|---|---|---|---|
| C=N/C(=C(\F)Cl)C(C)C | 70 ± 3 | 463 ± 3 |  |

**C#CC1NN1C.O=C(F)/N=C/F**

| product | reaction energy (kJ/mol) | barrier (kJ/mol) | kind |
|---|---|---|---|
| CN1N[C@@H]1C1=C[C@@H](F)N=C(F)O1 | -165 ± 4 | 90 ± 4 | [4+2] cycloaddition |
| CN1N[C@@H]1C1=C[C@H](F)N=C(F)O1 | -165 ± 4 | 96 ± 4 | [4+2] cycloaddition |
| CN1N[C@@H]1C1=COC(F)=N[C@H]1F | -162 ± 4 | 103 ± 4 | [4+2] cycloaddition |
| CN1NC1=C=CC(F)NC(=O)F | -99 ± 4 | 130 ± 4 | addition |
| CN1N[C@@H]1C#C[C@H](F)/N=C(\O)F | -33 ± 4 | 133 ± 4 | addition |
| CN1NC1=C=CC(O)(F)/N=C/F | 1 ± 4 | 179 ± 4 | addition |

**BCC(CC)/C(C)=C/C**

| product | reaction energy (kJ/mol) | barrier (kJ/mol) | kind |
|---|---|---|---|
| CC[C@@H]1CB[C@H](C)[C@H]1C | -104 ± 3 | 47 ± 3 |  |
| B/C(C)=C(/C)C(C)CC | -20 ± 3 | 151 ± 3 |  |
| BC/C(=C\C)C(C)CC | -6 ± 3 | 192 ± 3 |  |
| BC/C=C(\C)CC.C=C | 111 ± 3 | 248 ± 3 | loss of ethylene |
| B[C@@H](C)[C@@H](C)/C(C)=C/C | 5 ± 3 | 287 ± 3 |  |
| BC[C@@H]1CC[C@H](C)[C@H]1C | -64 ± 3 | 446 ± 3 |  |

**CC1NN(C)CCN1C**

| product | reaction energy (kJ/mol) | barrier (kJ/mol) | kind |
|---|---|---|---|
| C/C=N/N(C)CCNC | 46 ± 3 | 266 ± 3 |  |
| C=NCCN(C)C(C)N | -15 ± 3 | 323 ± 3 |  |

**C=C=C(O)/C(C)=C\C(=C)S**

| product | reaction energy (kJ/mol) | barrier (kJ/mol) | kind |
|---|---|---|---|
| C=C/C(O)=C(/C)C1SC1=C | -52 ± 3 | 120 ± 3 |  |
| C=C1C(=O)C(C)=CC1(C)S | -212 ± 3 | 169 ± 3 |  |

**C[Si@@]12S[C@H]1CN=C[C@H]2F**

| product | reaction energy (kJ/mol) | barrier (kJ/mol) | kind |
|---|---|---|---|
| C[Si@@]1(F)S[C@H]2CN=C[C@H]21 | -423 ± 3 | 119 ± 3 |  |
| C[Si]1=C(F)C=NCCS1 | -59 ± 3 | 142 ± 3 |  |

**C=C=C(C)C=C.S=C1OC1Br**

| product | reaction energy (kJ/mol) | barrier (kJ/mol) | kind |
|---|---|---|---|
| C=C1S[C@@]2(CC=C1C)O[C@H]2Br | -240 ± 3 | 62 ± 3 | [4+2] cycloaddition |
| C=C=C(C)[C@@H]1C[C@@H](Br)C(=O)S1 | -304 ± 3 | 71 ± 3 |  |
| C=C1S[C@@]2(CC=C1C)O[C@@H]2Br | -245 ± 3 | 71 ± 3 | [4+2] cycloaddition |
| C=C1C(C)=CCS[C@@]12O[C@@H]2Br | -233 ± 3 | 93 ± 3 | [4+2] cycloaddition |

**C=CC1SN=C=C1O**

| product | reaction energy (kJ/mol) | barrier (kJ/mol) | kind |
|---|---|---|---|
| C=C[C@@H]1S[C@]1(O)C#N | -240 ± 9 | 46 ± 9 | [1,3] shift of a group |
| C=C/C=C(/O)C#[N+][S-] | -161 ± 9 | 56 ± 9 | ring opening |
| C=CC1SN=CC1=O | -270 ± 9 | 64 ± 9 | [1,3] hydrogen shift |

**NSC1=CNCOC1=S**

| product | reaction energy (kJ/mol) | barrier (kJ/mol) | kind |
|---|---|---|---|
| C=N/C=C(/SN)C(O)=S | 33 ± 3 | 168 ± 3 |  |
| C=O.N=CC(=C=S)SN | 170 ± 3 | 215 ± 3 | retro-[4+2] cycloaddition |
| N.S=C1C=NCOC1=S | 69 ± 3 | 260 ± 3 | loss of ammonia |
| NSC(=C=S)/C=N\CO | 117 ± 3 | 280 ± 3 |  |
| NSC(=C=S)CNC=O | 16 ± 3 | 305 ± 3 |  |

**C[C@@H]1CO[C@@H](S)[C@@H]1O**

| product | reaction energy (kJ/mol) | barrier (kJ/mol) | kind |
|---|---|---|---|
| C[C@H](CO)[C@@H](O)C=S | 25 ± 2 | 154 ± 2 |  |
| CC(CO)COC=S | 19 ± 2 | 322 ± 2 |  |
| CCCOC(S)C=O | 38 ± 2 | 376 ± 2 |  |

**C[C@@H]1CC[C@](N)(Cl)C1**

| product | reaction energy (kJ/mol) | barrier (kJ/mol) | kind |
|---|---|---|---|
| CC1CC=C(N)C1.Cl | 75 ± 2 | 101 ± 2 | loss of hydrogen chloride |
| CC1C=C(N)CC1.Cl | 75 ± 2 | 103 ± 2 | loss of hydrogen chloride |
| CCC(C)CC(=N)Cl | 43 ± 2 | 421 ± 2 |  |
| C=CC(C)C[C-]([NH3+])Cl | 328 ± 2 | 424 ± 2 |  |

**C=C1COCC1Br**

| product | reaction energy (kJ/mol) | barrier (kJ/mol) | kind |
|---|---|---|---|
| BrCC1=CCOC1 | -7 ± 2 | 185 ± 9 | [1,3] shift of a group |
| Br.C=C1C=COC1 | 47 ± 2 | 214 ± 9 | loss of hydrogen bromide |
| C=C1COC(Br)C1 | -22 ± 2 | 243 ± 2 |  |
| C=C(C)C(Br)C=O | -16 ± 2 | 305 ± 9 |  |
| C=C(Br)C(=C)CO | 26 ± 2 | 329 ± 2 |  |
| CC1=CC(Br)OC1 | -40 ± 2 | 341 ± 9 |  |